Computed reactions and their energies (gas phase, electronic energies; reactants and products apart)

CC#CC/C(C=O)=C1/CS1
→ CC#CCC1=COCC1=S: energy change -15.4 ± 0.7 kcal/mol  ([1,5] shift of a group)
→ CC#CCC(=C=O)C(C)=S: energy change -10.2 ± 0.7 kcal/mol
→ CC#CC/C(C=O)=C/C=S: energy change -4.3 ± 0.7 kcal/mol


CCSC(C)(O)CCN
→ CC(=O)CCN.CCS: energy change 7.8 ± 0.6 kcal/mol
→ C=C(CCN)SCC.O: energy change 14.2 ± 0.6 kcal/mol  (loss of water)


CC1(F)C=CCC1=N
→ CC1=CC=CC1=N.F: energy change 10.2 ± 0.6 kcal/mol  (loss of hydrogen fluoride)
→ C=C1C=CCC1=N.F: energy change 10.2 ± 0.6 kcal/mol  (loss of hydrogen fluoride)
→ CC1=CC(F)CC1=N: energy change -5.7 ± 0.6 kcal/mol  ([1,3] shift of a group)
→ C[C@@]1(F)C=C[C@@H]2N[C@@H]21: energy change 18.2 ± 0.6 kcal/mol
→ C.N=C1C=CC=C1F: energy change 24.1 ± 0.6 kcal/mol  (loss of methane)
→ N=C1CC[C@@H]2C[C@]12F: energy change 10.1 ± 0.6 kcal/mol
→ C/C=C\C(C)(F)C#N: energy change 6.1 ± 0.6 kcal/mol


BN([O-])C(O)=C=[N+]=O
→ O=[N+]=C=C(O)N1[BH2-]O1: energy change -23.6 ± 0.6 kcal/mol  (ring closure (ring of 3))
→ [O-][N+]#CC(O)N1BO1: energy change -27.6 ± 0.6 kcal/mol


CC(=C=S)C1=CC1
→ C=CC1=C(C)C1=S: energy change -20.4 ± 0.5 kcal/mol
→ CC1=C=CCC1=S: energy change 1.6 ± 2.1 kcal/mol  ([1,3] shift of a group)
→ CC(C=S)=C1C=C1: energy change -3.2 ± 0.5 kcal/mol  ([1,5] hydrogen shift)


FC1=C[C@@H]2N[C@H]12.O=C=C(Br)CO
→ O=C(/C(Br)=C/O)[C@@]1(F)C[C@@H]2N[C@@H]21: energy change -58.1 ± 0.8 kcal/mol  (addition)
→ O=C1[C@]2(F)[C@H]3N[C@H]3[C@@H]2[C@]1(Br)CO: energy change -50.4 ± 0.8 kcal/mol  ([2+2] cycloaddition)
→ O=C=C(Br)CO[C@@]1(F)C[C@@H]2N[C@@H]21: energy change -42.2 ± 0.8 kcal/mol  (addition)
→ O=C([C@H](Br)CO)[C@@]1(F)C=[C-][NH+]=C1: energy change -26.0 ± 0.8 kcal/mol